Calculated relative energies of isomers, kJ/mol (electronic energies, gas phase; best shapes found)

| isomer | energy |
|---|---|
| C[C@]1(N)CO[C@H](O)C1 | 0 |
| C[C@H]1OC[C@@](C)(N)O1 | 1 ± 2 |
| C[C@@]1(N)CO[C@]1(C)O | 45 ± 2 |
| C=C(N)COC(C)O | 50 ± 2 |

| isomer | energy |
|---|---|
| C=C1CC(N)=C[C@H]1[C@@](C)(O)Cl | 0 |
| C=CC(Cl)(CC(=C)N)C(C)=O | 51 ± 3 |
| C=C=C(CC(=C)N)C(C)(O)Cl | 116 ± 3 |

| isomer | energy |
|---|---|
| CNC/C(F)=N\O | 0 |
| C/N=C/C(F)NO | 15 ± 2 |
| CNCC(F)N=O | 69 ± 2 |
| C/[NH+]=C/C(F)N[O-] | 166 ± 9 |

| isomer | energy |
|---|---|
| N=[PH]1OCC(Cl)C1O | 0 |
| N=P[C@H](O)[C@@H](Cl)CO | 81 ± 2 |
| O[C@H]1PNOC[C@@H]1Cl | 197 ± 2 |
| [O-][NH+]1CC(Cl)C(O)P1 | 280 ± 2 |